Calculated start, saddle point and product (gas phase, electronic energies; ±0.03 eV)

CC(=O)NSCC(=O)CN → CC1=NSCC(O)(CN)O1

Reactant (Å):
C -2.239 -1.655 0.557
C -1.462 -0.785 -0.396
O -1.522 0.430 -0.385
N -0.684 -1.470 -1.296
S 0.298 -0.679 -2.416
C 1.354 0.406 -1.395
C 1.386 0.019 0.066
O 1.534 -1.131 0.417
C 1.257 1.118 1.108
N 0.621 2.324 0.608
H -2.398 -1.109 1.480
H -1.733 -2.595 0.764
H -3.208 -1.876 0.110
H -0.381 -2.389 -1.019
H 2.366 0.288 -1.788
H 1.031 1.434 -1.506
H 2.278 1.359 1.414
H 0.770 0.650 1.969
H -0.354 2.138 0.410
H 0.664 3.054 1.304

Transition state (Å), 1.47 eV above it:
C -2.343 -1.732 0.413
C -1.326 -0.960 -0.378
O -1.103 0.245 -0.140
N -0.604 -1.690 -1.265
S 0.221 -0.767 -2.439
C 1.182 0.450 -1.448
C 1.112 0.089 -0.024
O 1.211 -1.137 0.309
C 1.197 1.098 1.081
N 0.674 2.383 0.668
H -2.578 -1.207 1.335
H -1.978 -2.735 0.622
H -3.249 -1.828 -0.184
H 0.578 -1.710 -0.380
H 2.225 0.329 -1.755
H 0.854 1.471 -1.601
H 2.260 1.204 1.314
H 0.715 0.643 1.950
H -0.330 2.308 0.558
H 0.863 3.081 1.373

Product (Å), at -0.02 eV:
C -2.622 -1.335 0.105
C -1.300 -0.999 -0.498
O -0.540 -0.282 0.370
N -1.014 -1.375 -1.682
S 0.446 -0.963 -2.419
C 1.003 0.373 -1.355
C 0.858 -0.089 0.087
O 1.565 -1.255 0.333
C 1.313 0.940 1.102
N 0.554 2.173 0.953
H -3.147 -0.420 0.376
H -2.474 -1.915 1.015
H -3.214 -1.901 -0.607
H 1.528 -1.792 -0.472
H 2.049 0.567 -1.584
H 0.420 1.277 -1.512
H 2.366 1.141 0.911
H 1.234 0.467 2.087
H -0.396 2.025 1.265
H 0.950 2.897 1.536

Changing bonds at start, saddle and product (Å; atoms numbered as listed): N4–H14 1.01, 1.48, 2.85; O3–C7 2.97, 2.22, 1.44; O8–H14 2.71, 1.10, 0.97


CBC(=C=CN)NN → C/[BH-]=C(\C=C\N)[NH+]=N ([1,4] hydrogen shift)

Reactant (Å):
C 1.316 -1.740 -1.341
B -0.163 -1.260 -1.328
C -0.662 -0.031 -0.525
C 0.156 0.607 0.306
C 1.021 1.243 1.059
N 1.248 1.013 2.429
N -1.993 0.372 -0.719
N -2.584 1.248 0.215
H 1.378 -2.805 -1.104
H 1.695 -1.655 -2.364
H 1.977 -1.185 -0.679
H -0.983 -1.855 -1.968
H 1.581 2.077 0.652
H 2.212 1.147 2.692
H 0.922 0.110 2.735
H -2.612 -0.396 -0.924
H -2.314 2.190 -0.041
H -2.170 1.080 1.131

Transition state (Å), 1.22 eV above it:
C 1.319 -1.660 -1.308
B -0.113 -1.081 -1.500
C -0.758 -0.058 -0.547
C -0.235 0.536 0.598
C 0.913 1.108 0.986
N 1.254 1.344 2.309
N -2.101 0.189 -0.619
N -2.621 0.926 0.414
H 1.245 -2.744 -1.175
H 1.908 -1.529 -2.218
H 1.865 -1.245 -0.464
H -0.780 -1.447 -2.425
H 1.602 1.540 0.269
H 2.234 1.456 2.494
H 0.784 0.763 2.984
H -2.706 -0.523 -0.996
H -2.287 1.879 0.270
H -1.502 0.708 1.155

Product (Å), at -0.69 eV:
C 1.254 -1.600 -1.229
B -0.228 -1.101 -1.303
C -0.879 -0.132 -0.347
C -0.325 0.520 0.832
C 0.920 1.023 0.879
N 1.501 1.635 1.977
N -2.193 0.096 -0.591
N -3.061 0.856 -0.014
H 1.322 -2.668 -1.438
H 1.842 -1.110 -2.013
H 1.745 -1.398 -0.277
H -0.942 -1.505 -2.184
H 1.534 1.027 -0.013
H 2.505 1.614 2.000
H 1.090 1.415 2.868
H -2.572 -0.443 -1.361
H -2.557 1.373 0.710
H -0.938 0.560 1.732

Bond lengths, start to saddle to product (Å; atoms in order): N8–H18 1.02, 1.36, 2.76; C4–H18 2.51, 1.39, 1.09